Isomers, calculated energies in kcal/mol (gas phase, no zero-point energy; best shapes found; ±0.6 kcal/mol)

| isomer | energy |
|---|---|
| CS(=O)CC1CSCO1 | 0 |
| CSCO/C=C/S(C)=O | 19 |
| CSC1OC1[CH-][S+](C)O | 47 |
| [CH2-][S+](O)/C=C/OCSC | 48 |
| CSCO/C=[C-]/[S+](C)O | 55 |

| isomer | energy |
|---|---|
| N#C/C=C\OC[SiH3] | 0 |
| C1=CCOC[SiH2]N=1 | 2 |
| O=CC=C=NC[SiH3] | 7 |

| isomer | energy |
|---|---|
| NN1C[Si@H](Cl)[C@H](Cl)[C@@]12CNO2 | 0 |
| NN1C[SiH2]ONCC1=C(Cl)Cl | 21 |
| NN1C[SiH2]C(Cl)(Cl)C12CNO2 | 41 |

| isomer | energy |
|---|---|
| CC(=S)CC(N)N(N)S | 0 |
| C[C@]1(SN(N)S)C[C@@H]1N | 23 |
| C[C@]1(SN([NH3+])[S-])C[C@@H]1N | 44 |

| isomer | energy |
|---|---|
| C=CC1OC(=S)C1=C | 0 |
| C#CC(=O)SCC=C | 7 |
| C#CC(=S)OCC=C | 19 |
| C1=CCC2COC=1S2 | 36 |

| isomer | energy |
|---|---|
| N#CC/C=C/OCCF | 0 |
| FCCOC1C=CC=N1 | 4 |
| FCCO/C=C/C1C=N1 | 42 |